Loss of water, calculated (electronic energies, gas phase; relative to separate molecules; closed-shell steps only; ±0.6 kcal/mol)

(barrier; kcal/mol)
CC(=[OH+])CCC(C)(O)O | CC(=O)CCC(C)=[OH+].O | 9.6
OC/C=C(/[SiH3])CS | C=C/C([SiH3])=C/S.O | 61.5
OCC[Si@]1(Cl)[C@H](O)[C@H]1Cl | O.OCC[Si]1(Cl)C=C1Cl | 63.5
C=[N+](C)[O-].N=CCC(=O)O | N=CC=C=O.O.[CH]N(C)O | 53.9
C[C@]1(O)OCCN[C@H]1S | C=C1OCCNC1S.O | 82.2
C[C@H]([C@@H](N)F)[C@](C)(N)O | CC(=N)[C@H](C)[C@@H](N)F.O | 55.4